Isomers by computed energy, kcal/mol (gas phase, no zero-point energy; best shapes found; machine-learned potential, ±0.8 kcal/mol)

isomer,energy
CSCC1CCCC1,0
CCC/C(=C/S)CC,10
C=C(CCC)CSC,12

isomer,energy
C[C@H]1C[C@@H](N)[C@H]2CN[C@@H](N)[C@@H]21,0
C[C@H]1C[C@@H](N)[C@@H](CN)[C@H]1C=N,1
C[C@H]1C[C@@H](N)[C@@H](CN)/C1=C/N,2
C[C@H]1C[C@@H](N)[C@H]2CN[C@@]12CN,11
CC(C)/C(=C\N)C(C=N)CN,13
CC(CC=N)/C(=C\N)CCN,16

isomer,energy
CCC(=O)/C=C\C(C)CC,0
CC[C@]1(C)C=C[C@H](C)CO1,0
CC[C@H](C)/C=C\[C@H](C)C=O,6
C=C(C)/C=C\C(C)(O)CC,13
C=C(/C=C\C(C)CO)CC,17

isomer,energy
NC(=O)CC=C=N/C(F)=C/Cl,0
N=C1CC=C=N[C@@]1(F)[C@@H](O)Cl,32
N[C@]12CC=C=N[C@@]1(F)[C@H](Cl)O2,34
C#C/N=C(/F)C(Cl)OC(=C)N,39